Computed reactions, easiest found (gas phase, electronic energies; reactants and products apart; ±0.03 eV)

# C[Si@@]1(O)C[C@@H]1S.O=C(Cl)C1BO1

| product | reaction energy (eV) | barrier (eV) |
|---|---|---|
| C[Si@H](O)[C@@H](S)CB1O[C@@H]1C(=O)Cl | -1.92 | -0.04 |
| C[Si@@]1(OC(=O)[C@@H]2BO2)C[C@@H]1S.Cl | -0.26 | 1.35 |


# C=NNC(=C)CON

| product | reaction energy (eV) | barrier (eV) |
|---|---|---|
| NOC[C-]1CCN=[NH+]1 | +0.16 | 1.54 |
| C#N.CC(=N)CON | -0.78 | 1.64 |
| C=NNC(=C)C.N=O | +0.96 | 2.01 |
| C=N/N=C(/C)CON | -0.29 | 2.62 |
| C#N.C=C(N)CON | -0.63 | 2.74 |
| C=C(CON)/N=N/C | +0.02 | 2.94 |
| C#CCON.CN=N | +1.80 | 3.15 |


# C#C/C(C)=N\O.C/C=C/C=C=S

| product | reaction energy (eV) | barrier (eV) |
|---|---|---|
| C/C(=N/O)C1=CC(=S)C=CC1C | -3.11 | 0.85 |
| C=CC(C=C=S)/C=C/C(C)=N\O | -1.46 | 1.49 |


# F[C@@H]1NCN2CO[C@@H]1[C@H]2F

| product | reaction energy (eV) | barrier (eV) |
|---|---|---|
| F.F[C@@H]1[C@@H]2C=NCN1CO2 | +0.57 | 1.96 |
| OCN1CNC(F)=CC1F | -0.09 | 3.51 |
| N=C[C@@H]1OCN(CF)[C@@H]1F | +0.29 | 3.82 |
| F/C=N\CN1C[OH+][CH-]C1F | +3.56 | 3.87 |